Easiest reactions found, calculated (gas phase, electronic energies; relative to separate molecules; products apart, ions in contact; closed-shell steps only; machine-learned potential)

From C=COC.CC#CC1C=CCC1

| product | reaction energy (kcal/mol) | barrier (kcal/mol) | kind |
|---|---|---|---|
| CC#CC1=C[C@@H]([C@H](C)OC)CC1 | -28 ± 1 | 36 ± 1 | addition |
| COC(C)C(C)=C=C1C=CCC1 | -28 ± 1 | 36 ± 1 | addition |

From CC(=O)/[O+]=C/C(C)(C)C

| product | reaction energy (kcal/mol) | barrier (kcal/mol) | kind |
|---|---|---|---|
| CC(=O)OC(C)[C+](C)C | +9 ± 1 | 12 ± 1 | [1,2] shift of a group |
| CC(=O)OCC[C+](C)C | +8 ± 1 | 28 ± 1 |  |
| C/[O+]=C/C(C)(C)C.[C-]#[O+] | +13 ± 1 | 72 ± 1 | loss of carbon monoxide |

From CC[C@@H](C)[C@@](C)(F)C(C)=S

| product | reaction energy (kcal/mol) | barrier (kcal/mol) | kind |
|---|---|---|---|
| C/C(F)=C(/C)S.C=CCC | +28 ± 1 | 50 ± 1 |  |
| C=C(C(C)=S)C(C)CC.F | +13 ± 1 | 57 ± 1 | loss of hydrogen fluoride |
| C=C(CC)[C@@](C)(F)[C@H](C)S | +4 ± 1 | 58 ± 1 |  |
| CC/C(C)=C(\C)C(C)=S.F | +14 ± 1 | 58 ± 1 | loss of hydrogen fluoride |

From C=C(C)C1C=CCC1.CC(=O)O

| product | reaction energy (kcal/mol) | barrier (kcal/mol) | kind |
|---|---|---|---|
| C=C(C)[C@@H]1CCC[C@H]1OC(C)=O | -15 ± 1 | 33 ± 1 | addition |
| CC(=O)OC[C@@H](C)[C@H]1C=CCC1 | -13 ± 1 | 41 ± 1 | addition |
| C=C(C)C1=CCCC1.CC(=O)O | -6 ± 1 | 42 ± 1 |  |
| C=C(O)O[C@@H]1CCC[C@H]1C(=C)C | +10 ± 1 | 50 ± 1 | addition |

From C1=C[C@@H]([C@@H]2CO2)CC1.CN

| product | reaction energy (kcal/mol) | barrier (kcal/mol) | kind |
|---|---|---|---|
| CN[C@@H](CO)[C@@H]1C=CCC1 | -31 ± 1 | 48 ± 1 |  |

From C=[N+](C)[O-].NC1C=CCC1

| product | reaction energy (kcal/mol) | barrier (kcal/mol) | kind |
|---|---|---|---|
| CN1C[C@@H]2CC[C@@H](N)[C@@H]2O1 | -34 ± 1 | 15 ± 1 | [3+2] cycloaddition |
| CN(O)CNC1C=CCC1 | -17 ± 1 | 23 ± 1 | addition |

From C=[N+](C)[O-].ClC1C=CCC1

| product | reaction energy (kcal/mol) | barrier (kcal/mol) | kind |
|---|---|---|---|
| CN1C[C@H]2[C@H](CC[C@@H]2Cl)O1 | -34 ± 1 | 10 ± 1 | [3+2] cycloaddition |
| CN1C[C@@H]2CC[C@@H](Cl)[C@@H]2O1 | -34 ± 1 | 15 ± 1 | [3+2] cycloaddition |
| CN(O)CC1(Cl)C=CCC1 | -23 ± 1 | 43 ± 1 | addition |

From NNC1=C[C@@H]2CO[C@]12N

| product | reaction energy (kcal/mol) | barrier (kcal/mol) | kind |
|---|---|---|---|
| C=C/C=C(/NN)C(N)=O | -44 ± 1 | 31 ± 1 |  |
| NNC1=C(N)OCC=C1 | -27 ± 1 | 33 ± 2 | ring opening |
| N=C1C(NN)=CC1CO | -13 ± 1 | 39 ± 1 |  |
| NNC1=C(N)C(C=O)C1 | -18 ± 1 | 49 ± 1 |  |
| N=C1OCC1/C=C/NN | -16 ± 1 | 53 ± 1 |  |
| C=O.NNC1=CC=C1N | +47 ± 1 | 54 ± 1 | retro-[2+2] cycloaddition |
| N=C1OCCC=C1NN | -41 ± 1 | 75 ± 1 |  |

From CC12OC(O)=C1C2=O

| product | reaction energy (kcal/mol) | barrier (kcal/mol) | kind |
|---|---|---|---|
| CC1=C(C(=O)O)C1=O | -62 ± 1 | 8 ± 1 | ring opening |

From C=CC1C=CCC1.c1ccoc1

| product | reaction energy (kcal/mol) | barrier (kcal/mol) | kind |
|---|---|---|---|
| C=CC1=C[C@@H]([C@H]2C=COC2)CC1 | -12 ± 1 | 41 ± 1 | addition |

From CCC/C=C\C(F)=S

| product | reaction energy (kcal/mol) | barrier (kcal/mol) | kind |
|---|---|---|---|
| CCC1CC=C(F)S1 | -8 ± 1 | 56 ± 1 |  |
| CC1CCC=C(F)S1 | -11 ± 1 | 68 ± 2 |  |

From CC[C@@H]([SiH3])[C@@H](C)C=N

| product | reaction energy (kcal/mol) | barrier (kcal/mol) | kind |
|---|---|---|---|
| CC[C@H]1[SiH2]N=C[C@@H]1C.[H][H] | +1 ± 1 | 50 ± 1 | loss of hydrogen |
| C/C=C/N.C/C=C/[SiH3] | +22 ± 1 | 53 ± 1 |  |
| C/C=C/N.CCC=[SiH2] | +43 ± 1 | 65 ± 1 |  |
| CCC([SiH3])/C(C)=C/N | 0 ± 1 | 70 ± 1 | [1,3] hydrogen shift |
| C[C@H]1[CH-][NH2+]CC[C@H]1[SiH3] | +50 ± 1 | 71 ± 2 |  |
| C=CC([SiH3])CC.C=N | +28 ± 1 | 86 ± 2 |  |